Computed reactions and their energies (gas phase, no zero-point energy; reactants and products apart; machine-learned potential)

Br.C#CCCO
- C=C(Br)CCO: ΔE = -1.33 ± 0.02 eV
- OCC/C=C/Br: ΔE = -1.30 ± 0.02 eV

BC.C#CC=C
- C#CCCBC: ΔE = -1.44 ± 0.02 eV
- C=CC(=C)BC: ΔE = -2.14 ± 0.02 eV
- B/C(C=C)=C\C: ΔE = -1.74 ± 0.02 eV
- BCC(C)C#C: ΔE = -0.94 ± 0.02 eV
- CBC=C=CC: ΔE = -1.86 ± 0.02 eV

CN1CCSC=C1Cl
- C/N=C(\Cl)C=S.C=C: ΔE = 1.62 ± 0.03 eV
- C[N+]1=CCSC[C-]1Cl: ΔE = 1.19 ± 0.02 eV
- C=CN(C)/C(Cl)=C\S: ΔE = 0.67 ± 0.02 eV
- C=CSC/C(Cl)=N/C: ΔE = 0.34 ± 0.02 eV
- CN1C[C@H]2SC[C@]21Cl: ΔE = 0.82 ± 0.02 eV
- C=C(Cl)N(C)CC=S: ΔE = 0.85 ± 0.03 eV
- C=CN(C)C(Cl)C=S: ΔE = 0.78 ± 0.02 eV

NC(CO)S/C=C(/F)CF
- FCC(F)C=S.N=CCO: ΔE = 0.85 ± 0.03 eV
- FC/C(F)=C\S.N=CCO: ΔE = 0.87 ± 0.03 eV
- C=O.NCS/C=C(/F)CF: ΔE = 0.94 ± 0.03 eV

C=CCC(C)(N)ON
- C=CCC(C)=N.[NH3+][O-]: ΔE = 1.82 ± 0.02 eV
- C=CC.CC(=N)ON: ΔE = 0.53 ± 0.02 eV

C#CCC#C.CCO
- C#CCC(=C)OCC: ΔE = -1.59 ± 0.01 eV
- C#CC/C=C/OCC: ΔE = -1.48 ± 0.01 eV
- C#CCC(=C)C(C)O: ΔE = -1.83 ± 0.01 eV
- C#CC/C(=C/O)CC: ΔE = -1.84 ± 0.01 eV
- C#CC/C=C\OCC: ΔE = -1.43 ± 0.01 eV

C#COC.Oc1ccccc1
- COC1=C[C@@H]2C=C[C@@]1(O)C=C2: ΔE = -0.59 ± 0.02 eV
- C=C(OC)Oc1ccccc1: ΔE = -1.84 ± 0.02 eV
- CO[C]CC1C=CC=CC1=O: ΔE = 0.83 ± 0.02 eV
- CO[C]COc1ccccc1: ΔE = 0.55 ± 0.02 eV
- COC#CC1(O)C=CCC=C1: ΔE = 0.61 ± 0.02 eV
- C#COCC1C=CCC=C1O: ΔE = 0.35 ± 0.02 eV

C#Cc1ccc(C)cc1.C=[N+](C)[O-]
- Cc1ccc(C2=CCN(C)O2)cc1: ΔE = -2.05 ± 0.04 eV
- Cc1ccc(C2=CON(C)C2)cc1: ΔE = -1.99 ± 0.04 eV